Isomers, calculated energies in kJ/mol (gas phase, electronic energies; best shapes found; from a machine-learned potential)

| isomer | energy |
|---|---|
| CC1=CCCC1C=O | 0 |
| CC1=CCC/C1=C/O | 23 ± 1 |
| C[C@@]12C=CC[C@@H]1[C@@H]2O | 75 ± 1 |
| C=C1[C@H]2CC[C@@H]1[C@H]2O | 114 ± 1 |

---

| isomer | energy |
|---|---|
| O=C1O[C@@H]([C@H]2CN2)N(F)[C@H]1F | 0 |
| O=C=C(F)N(F)[C@@H](O)[C@H]1CN1 | 136 ± 3 |
| [O-][C@H]1C(F)=[N+](F)[C@@H](O)[C@]12CN2 | 217 ± 3 |

---

| isomer | energy |
|---|---|
| C=C/C=C(\N)C(F)OC(C)C | 0 |
| C/C=C\C(=N)C(F)OC(C)C | 6 ± 3 |
| CC(C)OC(F)C(=N)C1CC1 | 30 ± 3 |
| CC(C)O[C@@H](F)[C@]1(N)C=CC1 | 55 ± 3 |

---

| isomer | energy |
|---|---|
| C=C1CC(O)C=CN1 | 0 |
| C#CC(O)CC(C)=N | 120 ± 2 |
| C#CC(O)/C=C(\C)N | 151 ± 2 |

---

| isomer | energy |
|---|---|
| O=CC1=CC(O)CC1 | 0 |
| CC(=O)/C=C(/C)C=O | 4 ± 1 |
| C=C(O)/C=C(\C)C=O | 34 ± 1 |
| C=C(C=O)/C=C(\C)O | 38 ± 1 |

---

| isomer | energy |
|---|---|
| C/C([O-])=C\C(N)=O | 0 |
| CC(=O)CC(=N)[O-] | 15 ± 2 |
| C=C(O)/C=C(/N)[O-] | 47 ± 2 |
| CC(O)=C=C(N)[O-] | 158 ± 2 |
| CC(N)([O-])C=C=O | 182 ± 2 |